Lowest calculated barriers found (electronic energies, gas phase; products apart; ±0.6 kcal/mol)

N[C@@]1(CS)[C@H](F)[C@@]1(O)Cl

| product | reaction energy (kcal/mol) | barrier (kcal/mol) |
|---|---|---|
| Cl.N=C(CS)/C(O)=C/F | -2.6 | 24.3 |
| N=C(CS)C(O)(Cl)CF | -20.8 | 62.3 |